Easiest computed reactions found for COC(=O)CC#N, by partner (electronic energies, gas phase; relative to separate molecules; closed-shell steps only; ±0.04 eV)

- N,N-dimethylvinylamine → COC(=O)C=C=NC(C)N(C)C (barrier 0.92 eV, reaction energy -0.07 eV)
- isoprene → COC(=O)CC1=NCC=C(C)C1 (barrier 1.25 eV, reaction energy -1.14 eV)
- imidazole → COC(=O)CC1=N[C@H]2C=N[C@@H]1N2 (barrier 1.49 eV, reaction energy +0.83 eV)
- hydrogen sulfide → COC(O)(S)CC#N (barrier 1.73 eV, reaction energy +0.22 eV)
- aniline → CO[C@]1(CC#N)O[C@@]2(N)C=C[C@@H]1C=C2 (barrier 1.91 eV, reaction energy +1.48 eV)
- boron trifluoride → C[N+]#CCC(=O)O[B-](F)(F)F (barrier 2.91 eV, reaction energy +0.36 eV)
- trimethylphosphine → COC(=O)CC(=N)CP(C)C (barrier 3.97 eV, reaction energy -0.41 eV)